Lowest calculated barriers found (gas phase, electronic energies; products apart; closed-shell steps only; machine-learned potential)

Start: CC[SiH2]CCl
→ CC[SiH](C)Cl: activation energy 231 ± 1 kJ/mol; reaction energy -185 ± 1 kJ/mol
→ CCC[SiH2]Cl: activation energy 259 ± 2 kJ/mol; reaction energy -135 ± 1 kJ/mol
→ C=[SiH]CC.Cl: activation energy 327 ± 8 kJ/mol; reaction energy 146 ± 1 kJ/mol
→ ClC[SiH]1CC1.[H][H]: activation energy 394 ± 2 kJ/mol; reaction energy 193 ± 2 kJ/mol